Isomers, calculated energies in kJ/mol (electronic energies, gas phase; best shapes found; from a machine-learned potential)

C/C=C\OC1OC(C)=CC1=O  0
C/C=C\Oc1oc(C)cc1O  38 ± 2
C/C=C\OC1O/C1=C/C(C)=O  142 ± 2
C=C[C@H]1O[C@H]2OC(C)=C[C@@H]2O1  151 ± 2
C=C1C=C([O-])C(O/C=C\C)[OH+]1  268 ± 2

CO[C@H](Cl)[C@@H]1CCCC1=O  0
COC(Cl)C1=C(O)CCC1  33 ± 3
CO/C=C1/CCCC1(O)Cl  53 ± 3
CCC/C(=C/OC)C(=O)Cl  63 ± 3

N#CCC(Cl)CCC[O-]  0
N#CC[C-](Cl)CCCO  43 ± 3
N#CCC(Cl)C[CH-]CO  99 ± 3

CC/C=C\C(=S)C(S)=C=O  0
C=C/C=C(\SC)C(S)=C=O  19 ± 3
C=C/C=C(\SC)C(=S)C=O  22 ± 3
CSC(=C=C=O)/C=C/CS  55 ± 3
C=CC/C(=[S+]\C)C([S-])=C=O  77 ± 3
C=C/C=C([S+]=C)/C(S)=C/[O-]  177 ± 9

CS/C(C)=C1/C=CN=C1  0
C=C(SC)C1=CCN=C1  15 ± 3
C=C(SC)C1=CN=CC1  19 ± 3
C=C1SCC12C=NCC2  25 ± 3
C=C(SC)C1C=CN=C1  37 ± 3
C=C=C1C=NC(SC)C1  80 ± 3

CC[C@@H](F)[C@H](C)Br  0
CC[C@@H](Br)[C@@H](C)F  5 ± 2
CC[C@H](C)[C@@H](F)Br  14 ± 2

CC1=C(S)C(N)C(C)(C)C1=O  0
CC1=C(O)C(C)(C)C(N)C1=S  21 ± 3
C[C@H]1C(=O)C(C)(C)[C@H](N)C1=S  33 ± 3
CC(C)C(=O)C(C)C(=S)C=N  98 ± 3
C=C(C)C(=O)C(C)/C(S)=C/N  106 ± 3
C[C@@H]1C(=S)[C@H]2N[C@]1(O)C2(C)C  145 ± 3
C=C(C)[C@H](N)C(=S)[C@@H](C)C=O  145 ± 3

[O-]CCCC(Cl)Cl  0
OCCC[C-](Cl)Cl  8 ± 2
OC[CH-]CC(Cl)Cl  94 ± 2

CCCCCOC(C)=O  0
CCCC(CO)C(C)=O  42 ± 2
CCC/C(CO)=C(\C)O  84 ± 2
CCC[C@H]1CO[C@@]1(C)O  98 ± 2

N#C[C-](Cl)CCCO  0
N#CC(Cl)CCC[O-]  24 ± 2
N#CC(Cl)C[CH-]CO  133 ± 2